Isomers, calculated energies in kcal/mol (gas phase, electronic energies; best shapes found; machine-learned potential)

| isomer | energy |
|---|---|
| C=CC#C/N=C\C=[SiH2] | 0.0 |
| C=CC#C/N=C/C=[SiH2] | 0.7 ± 0.6 |
| C=CC#CNC1=C[SiH2]1 | 2.0 ± 0.6 |
| CC=C=C=NC1=C[SiH2]1 | 6.6 ± 0.6 |
| C=CC1=CN1C1=C[SiH2]1 | 40.4 ± 0.6 |
| CC=C=[C-]/[NH+]=C1C=[SiH]/1 | 44.5 ± 2.1 |
| C=C/C=[C-]/[NH+]=C1C=[SiH]/1 | 45.0 ± 2.1 |

| isomer | energy |
|---|---|
| C=NC(C)(C)/C(C)=N\O | 0.0 |
| C=NC(C)(C)C(=C)NO | 11.2 ± 0.6 |
| C=[NH+]C(C)(C)C(=C)N[O-] | 48.3 ± 2.1 |

| isomer | energy |
|---|---|
| C=C(F)C=O | 0.0 |
| FC1=COC1 | 32.9 ± 0.4 |
| F/C=C1\CO1 | 37.3 ± 0.4 |
| FC1C=[O+][CH-]1 | 79.8 ± 2.0 |

| isomer | energy |
|---|---|
| CC(C)=CC(Br)=C(C)C | 0.0 |
| C=C(C)/C=C(/Br)C(C)C | 4.3 ± 0.6 |
| CC1=CC(Br)(C(C)C)C1 | 7.3 ± 0.6 |
| CC(C)[C@]12C[C@]1(C)[C@H]2Br | 24.4 ± 0.6 |

| isomer | energy |
|---|---|
| CC1=C([SiH3])C(Cl)SN1 | 0.0 |
| CC(=N)/C([SiH3])=C(\S)Cl | 7.1 ± 0.6 |
| CC(=[NH+]\[S-])/C([SiH3])=C/Cl | 17.1 ± 0.6 |